Loss of propene: 12 computed examples (electronic energies, gas phase; products apart, ions in contact; closed-shell steps only; from a machine-learned potential)

barrier, reaction energy in kJ/mol
- CCCC(N)C#COC(C)C → C=CC.CC(C)OC=C=CN: 222 ± 3, 61 ± 3
- CC(C)C(=S)/C=C/F → C=CC.F/C=C/C=S: 311 ± 2, 113 ± 2
- CC(=C=CC(C)C)O[SiH3] → C#CC(C)O[SiH3].C=CC: 260 ± 3, 133 ± 3
- C=C=C(C)C(=C)CCCC → C=C=C(C)C(=C)C.C=CC: 244 ± 2, 94 ± 2
- C=CCCCC(C)SC → C=CC.C=CC(C)SC: 244 ± 3, 90 ± 3
- CCC/N=C/OC → C=CC.COC=N: 320 ± 2, 79 ± 2
- CC(C)OC(O)=S → C=CC.O=C(O)S: 172 ± 2, 61 ± 2
- CC(C)OC(O)=S → C=CC.OC(O)=S: 248 ± 2, 82 ± 2
- CCCC(=S)N(S)PC → C=CC.CPN(S)[C]S: 322 ± 3, 264 ± 3
- C#CC(Cl)CCC → C=C=CCl.C=CC: 248 ± 2, 106 ± 2
- CCCC(N)C#COC(C)C → C=CC.CCCC(N)C=C=O: 143 ± 3, -40 ± 3
- CCC[S-] → C=CC.[SH-]: 236 ± 1, 43 ± 1